Calculated reaction energies (electronic energies, gas phase; products apart; ±0.6 kcal/mol)

Start: CNC1=CCOC(C)S1

| product | reaction energy (kcal/mol) | kind |
|---|---|---|
| C=CC(=S)NC.CC=O | 7 | retro-[4+2] cycloaddition |
| C/N=C1/CCOC(C)S1 | -7 | [1,3] hydrogen shift |
| C=CS/C(=C\CO)NC | 15 |  |